Isomers, calculated energies in kJ/mol (gas phase, no zero-point energy; best shapes found; machine-learned potential, ±1.8 kJ/mol)

| isomer | energy |
|---|---|
| O=C(C=S)CO | 0 |
| OCC12[CH-][S+]1O2 | 118 |
| C1OC12CSO2 | 158 |